Computed reactions and their energies (gas phase, no zero-point energy; products apart, ions in contact; closed-shell steps only; from a machine-learned potential)

Reactions of C[C@H]1CCC(O)(O)[C@@H]1O

| product | reaction energy (kJ/mol) |
|---|---|
| C[C@H]1CCC(=O)[C@@H]1O.O | +32 ± 2 |
| CC[C@H](C)[C@@H](O)C(=O)O | -22 ± 2 |
| CCCCC(O)(O)C=O | +45 ± 2 |

Reactions of C=C1[C@H](C)C(=O)C[C@@H]1N

| product | reaction energy (kJ/mol) |
|---|---|
| C=C1C=CC(=O)C1C.N | +28 ± 3 |
| C=C1OC/C(=C\N)C1C | +69 ± 3 |
| C=C1C(C)=C(O)CC1N | +17 ± 3 |
| C=C(C(C)=C=O)C(C)N | +77 ± 3 |
| C/C=C(\C)C(N)C=C=O | +92 ± 3 |
| C#CC(N)C/C(O)=C/C | +158 ± 3 |
| C=C(C=N)C(C)C(C)=O | +32 ± 3 |
| C=CC(C)C(=O)CC=N | +62 ± 3 |

Reactions of C/C=C(/F)C(=C=O)CC

| product | reaction energy (kJ/mol) |
|---|---|
| CCC1=C(F)C(C)C1=O | -12 ± 3 |
| C=C/C(F)=C(\C=O)CC | -17 ± 3 |
| C=C.CCC(F)=C=C=O | +149 ± 3 |
| CC#CC(=C=O)CC.F | +98 ± 3 |
| C/C=C(/F)C#CO.C=C | +242 ± 3 |

Reactions of CC/N=N\SC(C)(Cl)Cl

| product | reaction energy (kJ/mol) |
|---|---|
| CC([S-])(Cl)Cl.CC[N+]#N | +89 ± 3 |

Reactions of O=C1CC(C2=CCC2)=NO1

| product | reaction energy (kJ/mol) |
|---|---|
| C=CC(=C)C1=NOC(=O)C1 | -20 ± 3 |
| O=C/C=C(\N=O)C1=CCC1 | +203 ± 3 |
| Oc1cc(C2=CCC2)no1 | +25 ± 3 |
| O=C1C/C(=C2\C=CC2)NO1 | +79 ± 3 |

Reactions of C[SiH](Cl)N(O)OP(C)C1CC1

| product | reaction energy (kJ/mol) |
|---|---|
| C[SiH](O)N(Cl)OP(C)C1CC1 | -47 ± 3 |
| CP(O)C1CC1.C[SiH](Cl)N=O | +18 ± 9 |

Reactions of C=C=C1CNC(F)=N1

| product | reaction energy (kJ/mol) |
|---|---|
| C=Cc1c[nH]c(F)n1 | -132 ± 2 |
| C=CC1=NC(F)=NC1 | -95 ± 2 |
| C=C=C1CN=C=N1.F | +336 ± 2 |

Reactions of CCC(=O)[C@@H]1[C@@H]2[C@@H](O)[C@H]12

| product | reaction energy (kJ/mol) |
|---|---|
| CCC(=O)/C=C/C=C/O | -144 ± 2 |

Reactions of COCC(C=[N+](C)C)c1cccs1

| product | reaction energy (kJ/mol) |
|---|---|
| C/N=C\[C@H](COC)C1=[S+]C=C[C@H]1C | +152 ± 4 |

Reactions of CSN(C)/C(C)=C\N

| product | reaction energy (kJ/mol) |
|---|---|
| C/N=C(\C)C=[NH2+].C[S-] | +100 ± 2 |
| C/N=C(\C)CN.C=S | +66 ± 2 |

Reactions of C/C=N/C(NOC)=C(/N)CN

| product | reaction energy (kJ/mol) |
|---|---|
| C/C=N/C(=N)C(=N)CN.CO | -109 ± 3 |

Reactions of CC[C@H](ONC)[C@@](C)(N)CC

| product | reaction energy (kJ/mol) |
|---|---|
| C=N.CC[C@H](O)[C@@](C)(N)CC | -90 ± 3 |